Lowest calculated barriers found (gas phase, no zero-point energy; products apart; ±0.6 kcal/mol)

reaction, barrier, reaction energy (kcal/mol)
C/C=C(\OC)SCN>>C=N.CCC(=S)OC,30.7,7.4
C/C=C(\OC)SCN>>C/C=C(/S)OC.C=N,42.0,24.5